Calculated start, saddle point and product (gas phase, electronic energies; ±0.8 kcal/mol)

C/C=C/c1ccc(C(F)(F)F)cc1 → C[C@H]1C=C2C=CC(C(F)(F)F)=C[C@@H]21 (ring closure (ring of 4))

22
reactant, positions in Å
C -1.54 -1.02 0.37
C -1.81 -2.11 -0.35
C -2.99 -2.99 -0.13
C -0.39 -0.12 0.20
C -0.41 1.13 0.83
C 0.64 2.02 0.70
C 1.74 1.67 -0.07
C 2.88 2.64 -0.18
F 2.46 3.84 -0.62
F 3.46 2.86 1.00
F 3.83 2.22 -1.02
C 1.79 0.43 -0.70
C 0.73 -0.45 -0.56
H -2.23 -0.74 1.16
H -1.14 -2.39 -1.16
H -3.61 -3.05 -1.02
H -2.68 -4.00 0.11
H -3.61 -2.61 0.69
H -1.27 1.40 1.43
H 0.61 2.98 1.19
H 2.65 0.16 -1.29
H 0.79 -1.42 -1.04

22
transition state, 59.6 kcal/mol above the reactant
C -1.95 -0.68 0.61
C -1.48 -1.47 -0.51
C -1.80 -2.92 -0.69
C -0.84 0.09 0.88
C -0.60 1.41 1.35
C 0.51 2.05 0.88
C 1.39 1.40 -0.05
C 2.52 2.22 -0.59
F 2.07 3.33 -1.20
F 3.34 2.63 0.38
F 3.26 1.57 -1.49
C 1.28 0.08 -0.39
C 0.20 -0.67 0.21
H -2.90 -0.77 1.12
H -1.32 -0.92 -1.43
H -2.68 -3.04 -1.33
H -0.98 -3.44 -1.19
H -1.99 -3.41 0.26
H -1.31 1.92 1.98
H 0.71 3.08 1.15
H 2.01 -0.38 -1.02
H 0.47 -1.64 0.62

22
product, 43.8 kcal/mol relative to the reactant
C -2.08 -0.49 0.28
C -1.24 -1.39 -0.62
C -1.42 -2.89 -0.50
C -1.01 0.12 0.83
C -0.63 1.34 1.51
C 0.52 1.90 1.07
C 1.28 1.31 -0.04
C 2.36 2.17 -0.61
F 1.85 3.29 -1.15
F 3.22 2.57 0.34
F 3.07 1.57 -1.56
C 1.04 0.08 -0.55
C -0.00 -0.74 0.11
H -3.15 -0.37 0.39
H -1.28 -1.07 -1.66
H -2.39 -3.19 -0.88
H -0.65 -3.42 -1.06
H -1.35 -3.20 0.54
H -1.24 1.82 2.25
H 0.87 2.83 1.48
H 1.64 -0.31 -1.36
H 0.48 -1.49 0.76

Changing bonds at start, saddle and product (Å; atoms numbered as listed): C2–C13 3.04, 1.99, 1.58


COO/C=C\CC(C)C → C=O.CC(C)CCC=O (loss of formaldehyde)

23
reactant, positions in Å
C 0.08 -0.87 1.43
C -0.83 -0.65 0.48
C -0.52 -0.23 -0.92
O 1.41 -0.62 1.19
O 2.16 -1.67 1.88
C 2.40 -2.66 0.90
C -0.72 1.27 -1.19
C 0.24 2.12 -0.36
C -2.16 1.70 -0.96
H -0.14 -1.18 2.44
H -1.86 -0.77 0.78
H 0.51 -0.49 -1.16
H -1.17 -0.79 -1.60
H 2.95 -3.44 1.43
H 3.01 -2.26 0.09
H 1.47 -3.07 0.51
H -0.48 1.43 -2.25
H 0.15 3.17 -0.62
H 1.27 1.81 -0.51
H 0.02 2.02 0.70
H -2.85 1.11 -1.56
H -2.30 2.75 -1.21
H -2.44 1.58 0.09

23
transition state, 13.4 kcal/mol above the reactant
C 0.28 -0.59 1.70
C -0.54 -0.65 0.58
C -0.11 -0.21 -0.78
O 1.50 -0.25 1.62
O 2.47 -1.96 1.42
C 1.78 -2.71 0.52
C -0.53 1.24 -1.10
C 0.24 2.25 -0.25
C -2.03 1.45 -0.97
H -0.13 -0.90 2.67
H -1.57 -0.93 0.73
H 0.98 -0.28 -0.85
H -0.56 -0.87 -1.52
H 1.73 -3.75 0.86
H 2.18 -2.64 -0.50
H 0.71 -2.39 0.49
H -0.25 1.40 -2.15
H -0.01 3.27 -0.55
H 1.32 2.11 -0.35
H -0.01 2.14 0.80
H -2.59 0.72 -1.55
H -2.31 2.44 -1.31
H -2.34 1.36 0.08

23
product, -55.6 kcal/mol relative to the reactant
C 0.19 -0.76 1.41
C -0.80 -1.15 0.35
C -0.42 -0.74 -1.07
O 1.30 -0.35 1.20
O 5.32 -1.05 2.59
C 4.23 -0.62 2.31
C -0.94 0.64 -1.49
C -0.49 1.74 -0.55
C -2.45 0.64 -1.66
H -0.17 -0.88 2.45
H -1.78 -0.77 0.65
H 0.67 -0.76 -1.15
H -0.81 -1.48 -1.77
H 3.31 -1.04 2.74
H 4.10 0.22 1.62
H -0.89 -2.24 0.43
H -0.50 0.84 -2.47
H -0.79 2.72 -0.93
H 0.59 1.74 -0.41
H -0.95 1.63 0.44
H -2.77 -0.12 -2.37
H -2.80 1.61 -2.03
H -2.96 0.45 -0.71

Changing bonds at start, saddle and product (Å; atoms numbered as listed): O4–O5 1.46, 1.97, 4.31; C6–H16 1.09, 1.12, 5.69; C2–H16 3.33, 2.14, 1.10


C[C@H]1N2CC[C@]1(ON)C2 → CCC1(ON)C=NCC1

21
reactant, positions in Å
C 0.59 -1.36 -1.54
C 0.69 -0.68 -0.20
N 1.44 0.64 -0.10
C 0.63 1.50 -1.02
C -0.83 1.13 -0.65
C -0.48 0.12 0.44
O -1.61 -0.44 1.03
N -1.19 -1.35 2.06
C 0.66 0.85 1.18
H 0.07 -0.76 -2.29
H 1.59 -1.58 -1.92
H 0.06 -2.30 -1.44
H 1.12 -1.35 0.54
H 0.89 1.28 -2.05
H 0.87 2.54 -0.82
H -1.40 1.96 -0.24
H -1.39 0.68 -1.46
H -1.65 -0.99 2.90
H -1.68 -2.21 1.83
H 1.10 0.27 1.98
H 0.52 1.89 1.45

21
transition state, 59.3 kcal/mol above the reactant
C -0.35 -2.35 -0.49
C 0.35 -1.04 -0.61
N 1.68 1.58 0.72
C 1.33 2.03 -0.62
C -0.05 1.47 -0.98
C -0.20 0.26 -0.06
O -1.55 0.22 0.39
N -1.67 -0.59 1.57
C 0.89 0.50 0.99
H -1.33 -2.30 -0.97
H 0.22 -3.14 -0.97
H -0.52 -2.62 0.55
H 1.06 -0.92 -1.42
H 2.10 1.66 -1.30
H 1.37 3.12 -0.66
H -0.84 2.18 -0.72
H -0.15 1.21 -2.03
H -2.10 0.04 2.24
H -2.39 -1.26 1.33
H 1.51 -0.50 0.70
H 0.62 0.28 2.02

21
product, -23.9 kcal/mol relative to the reactant
C -0.45 -1.90 -1.16
C 0.53 -1.11 -0.29
N 1.54 1.90 0.72
C 1.05 2.15 -0.64
C -0.21 1.28 -0.82
C -0.04 0.20 0.24
O -1.32 0.01 0.86
N -1.20 -0.91 1.95
C 0.94 0.87 1.17
H -0.77 -1.32 -2.02
H 0.01 -2.81 -1.52
H -1.34 -2.17 -0.59
H 1.43 -0.87 -0.86
H 1.84 1.86 -1.34
H 0.86 3.21 -0.78
H -1.10 1.86 -0.59
H -0.31 0.88 -1.83
H -1.60 -0.40 2.73
H -1.86 -1.65 1.73
H 0.85 -1.72 0.55
H 1.16 0.48 2.16

Bond lengths, start to saddle to product (Å; atoms in order): C2–N3 1.52, 3.23, 3.34; C9–H20 1.09, 1.21, 2.67; C2–H20 2.42, 1.83, 1.09